Computed activation energies (gas phase, no zero-point energy; closed-shell steps only)

CCCNC(=O)C(=S)Br
→ CCC/N=C(/O)C(=S)Br: barrier 212 ± 3 kJ/mol
→ CCCN1C(=O)C1(S)Br: barrier 227 ± 3 kJ/mol
→ C=CC.N=C(O)C(=S)Br: barrier 263 ± 3 kJ/mol
→ CCCN=C=O.S[C]Br: barrier 271 ± 3 kJ/mol
→ CCCN=C=O.S=CBr: barrier 323 ± 3 kJ/mol
→ OC1=C(Br)SCCCN1: barrier 395 ± 3 kJ/mol
→ C=NC(=O)C(=S)Br.CC: barrier 417 ± 3 kJ/mol
CCOC(C)C(Cl)=C=C=C=O
→ CCO/C(C)=C(\Cl)C=C=C=O: barrier 197 ± 3 kJ/mol
→ CCO/C(C)=C(/Cl)C#CC=O: barrier 248 ± 3 kJ/mol
→ CCO/C=C(\Cl)C#CC(C)=O: barrier 323 ± 9 kJ/mol
CC1=NN[SiH](Cl)C1=O
→ CC1N=[NH+][Si](Cl)=C1[O-]: barrier 204 ± 3 kJ/mol
→ C/C(C=O)=N/[NH+]=[Si-]/Cl: barrier 207 ± 2 kJ/mol
→ C/C(N=N)=C1\O[SiH]1Cl: barrier 229 ± 3 kJ/mol
→ CC1=C([O-])[SiH](Cl)N=[NH+]1: barrier 290 ± 2 kJ/mol
→ Cc1n[nH][si](Cl)c1O: barrier 301 ± 3 kJ/mol
→ CC(=C=O)N/[NH+]=[Si-]/Cl: barrier 309 ± 2 kJ/mol
→ C/C=N/N=[SiH]/Cl.[C-]#[O+]: barrier 374 ± 3 kJ/mol
CC(C)=C1CCCSC1N
→ CC(C)=C(C=N)CCCS: barrier 178 ± 3 kJ/mol
→ CC(C)/C(=C/N)CCC=S: barrier 191 ± 3 kJ/mol
→ C=C(C)C1=CSCCC1.N: barrier 241 ± 3 kJ/mol
→ C=CCC(=C(C)C)C(N)S: barrier 330 ± 9 kJ/mol
NC1=CCC(CO)SC1=O
→ NC(=C=O)/C=C\C(S)CO: barrier 273 ± 3 kJ/mol
→ N/C(C=O)=C/CC(=S)CO: barrier 300 ± 3 kJ/mol
→ [NH2+]=C(C([O-])=S)[C@H]1C[C@H]1CO: barrier 301 ± 9 kJ/mol
→ C=C[C@]1(N)C(=O)S[C@@H]1CO: barrier 305 ± 9 kJ/mol
→ N/C(=C/C=C/CO)C(O)=S: barrier 333 ± 3 kJ/mol
→ NC1=C(O)SC(CO)C=C1: barrier 351 ± 3 kJ/mol
→ NC1=C(O)S[C@H]2CO[C@@H]1C2: barrier 351 ± 3 kJ/mol
→ C=O.NC1=CCCSC1=O: barrier 404 ± 3 kJ/mol
COO/N=C(\C)CO
→ C=O.CC(CO)N=O: barrier 118 ± 2 kJ/mol